Calculated reactions (gas phase, no zero-point energy; from a machine-learned potential, ±2 kJ/mol)

reaction, barrier (kJ/mol)
CCC(C)(C)C(C)N/N=C\O>>CCC(C)(C)C(C)[NH2+]/N=C\[O-]  40
CCC(C)(C)C(C)N/N=C\O>>O.[CH]/N=N/C(C)C(C)(C)CC  266
CNC(O)(P)SC>>CNC(=O)P.CS  99
CNC(O)(P)SC>>C/N=C(\O)P.CS  131
CNC(O)(P)SC>>CNC(=O)SC.P  167
CNC(O)(P)SC>>CNC(=P)SC.O  189
CNC(O)(P)SC>>C/N=C(\P)SC.O  196
CNC(O)(P)SC>>C/N=C(\O)SC.P  211